Calculated reactions, lowest barriers found (electronic energies, gas phase; relative to separate molecules; machine-learned potential, ±4 kJ/mol)

From C=C(S)B(C)O.N=CNC#CO

| product | reaction energy (kJ/mol) | barrier (kJ/mol) |
|---|---|---|
| CB(O)C(S)CC(=C=O)NC=N | -215 | 61 |
| CB(O)C(C)(S)N/C=N\C#CO | -86 | 119 |